Easiest reactions found, calculated (electronic energies, gas phase; reactants and products apart; closed-shell steps only; from a machine-learned potential)

Reactions of C=CCC1CO1.Cl

| product | barrier (kcal/mol) | reaction energy (kcal/mol) |
|---|---|---|
| C=CCC(O)CCl | 33.6 ± 0.5 | -31.0 ± 0.5 |
| C[C@H](Cl)C[C@H]1CO1 | 34.8 ± 0.5 | -21.6 ± 0.5 |
| ClCCCC1CO1 | 40.9 ± 0.5 | -19.5 ± 0.5 |
| C=CCCOCCl | 55.6 ± 0.5 | -21.4 ± 0.5 |

---

Reactions of CO[C@]1(S)N=C(F)[C@@H]1O

| product | barrier (kcal/mol) | reaction energy (kcal/mol) |
|---|---|---|
| CO/C(S)=N\C(F)=C\O | 34.3 ± 0.6 | -5.0 ± 0.6 |
| COC(=S)C(O)C(=N)F | 39.8 ± 0.6 | -22.5 ± 0.6 |
| CO/C(S)=N/C(F)=C\O | 40.1 ± 0.7 | -7.3 ± 0.6 |
| CO.OC1C(=S)N=C1F | 42.8 ± 0.6 | 20.6 ± 0.6 |
| C=O.O[C@@H]1C(S)=N[C@H]1F | 54.5 ± 0.7 | 15.7 ± 0.6 |

---

Reactions of CC#CC1CO1.S

| product | barrier (kcal/mol) | reaction energy (kcal/mol) |
|---|---|---|
| CC(S)=C=CCO | 31.4 ± 0.5 | -32.2 ± 0.5 |
| CC#CC(S)CO | 40.3 ± 2.1 | -34.1 ± 0.5 |
| C/C=C(/S)C1CO1 | 53.8 ± 0.5 | -32.7 ± 0.5 |
| C/C(S)=C\C1CO1 | 54.0 ± 0.5 | -31.8 ± 0.5 |

---

Reactions of C/C=N\NC=N.O=C1NCCS1

| product | barrier (kcal/mol) | reaction energy (kcal/mol) |
|---|---|---|
| C/C=N\NC=N.OC1=NCCS1 | 18.6 ± 0.8 | 13.0 ± 0.8 |

---

Reactions of BrC1CO1.C=C/C=C\OC

| product | barrier (kcal/mol) | reaction energy (kcal/mol) |
|---|---|---|
| C/C=C\[C@H](OC)[C@H]1O[C@@H]1Br | 56.7 ± 0.7 | -22.3 ± 0.7 |
| COC/C=C\CC1(Br)CO1 | 57.9 ± 0.7 | -20.6 ± 0.7 |

---

Reactions of C=C(F)C(C)=O.NC1=C(N=O)C1

| product | barrier (kcal/mol) | reaction energy (kcal/mol) |
|---|---|---|
| C=C(F)[C@]1(C)ON=C2C[C@]2(N)O1 | 12.4 ± 0.8 | -23.0 ± 0.8 |
| CC(=O)[C@]1(F)C[C@@]2(N)CC2=NO1 | 14.7 ± 0.8 | -47.5 ± 0.8 |
| C=C(F)[C@](C)(O)[C@@]1(N=O)C=C1N | 20.7 ± 0.8 | -13.6 ± 0.8 |
| CC(=O)[C@](C)(F)[C@]1(N=O)CC1=N | 40.0 ± 0.9 | -35.7 ± 0.8 |